Isomers by computed energy, kJ/mol (electronic energies, gas phase; best shapes found; from a machine-learned potential)

NC(N)=CC(=O)[SiH3] < N=C(N)/C=C(/O)[SiH3] < NC(N)=C=C(O)[SiH3] < [NH-]C([NH3+])=C=C(O)[SiH3]
0, 46 ± 2, 140 ± 2, 294 ± 2

Cc1ccco1 < O=C1C[C@H]2C[C@@H]12 < CC(=O)C1C=C1 < C=C(O)C1C=C1 < CC(O)=C1C=C1
0, 114 ± 1, 198 ± 1, 248 ± 1, 289 ± 1